N=C=NCS with 6 partners: lowest computed barriers found (gas phase, electronic energies; relative to separate molecules; machine-learned potential, ±2 kJ/mol)

barrier and reaction energy in kJ/mol
hydrogen chloride → N/C(Cl)=N/CS   51   -79
diazomethane → N=C1CN=NN1CS   77   -125
phosphaethene → N#CN(CP)CS   102   -92
silane → N=CN([SiH3])CS   143   -169
hydrogen peroxide → N=C(NCS)OO   149   -111
furan → N=C(/N=C/S)C1CC=CO1   183   -47